Calculated relative energies of isomers, kcal/mol (gas phase, electronic energies; best shapes found; ±0.6 kcal/mol)

isomer,energy
CC1(C)CCC(=S)S1,0.0
CC1CCC(=S)SC1,5.2
C[C@]12CC[C@](S)(C1)S2,16.8
CC(C)=CCC(=S)S,21.9
C=C(C)CCC(=S)S,23.1
CC(C)(S)CC=C=S,30.6

isomer,energy
CC1=NC(C)=C(O)SC1,0.0
CC1=N[C@H](C)[C@@H]2S[C@]12O,1.2
C=C(C)/N=C(/C)C(O)=S,9.8
CC(=C=O)/N=C(/C)CS,23.0
CC1=NC(C)C(O)=[S+][CH-]1,29.2

isomer,energy
NC(=O)COCCBr,0.0
N[C@]1(O)COC[C@@H]1Br,10.2
N=C(O)COCCBr,13.0

isomer,energy
CC(C)(C#N)ON,0.0
CC1(C)ONC1=N,12.5
CC1(C)[C]NNO1,50.7

isomer,energy
CC1=NC(Br)=C(C)CS1,0.0
CC1=CSC(C)N=C1Br,1.6
C[C@H]1C(Br)=N[C@@]2(C)S[C@@H]12,2.1
C=C1N=C(Br)C(C)CS1,4.1
C=C1NC(Br)=C(C)CS1,9.7
C=C(C)/C(Br)=N\C(C)=S,17.6
C=C=N/C(Br)=C(/C)CS,32.4

isomer,energy
C=C1CCC1(F)Cl,0.0
FC1=C(CCl)CC1,2.1
C=C1C[C@H](Cl)[C@@H]1F,4.2

isomer,energy
C=CC1=C[SiH2]S1,0.0
C=C[C-]1C[SiH]=[S+]1,25.3
C=CC(=S)C=[SiH2],40.3

isomer,energy
B[C@H]1[SiH2][C@H](CCl)N[C@H]1C,0.0
B/C=C(/C)NC([SiH3])CCl,12.5
BC/C(C)=N\C([SiH3])CCl,13.3
BC/C(C)=N/C([SiH3])CCl,18.4
C[C@]1(N[C@@H]([SiH3])CCl)BC1,43.3

isomer,energy
CCC1(C#N)C(=C=O)/C1=C/Br,0.0
CCC(C#N)(C#CBr)C=C=O,0.5
CCC(C#N)(C#CO)C#CBr,33.1
CCC1(C#CBr)C(=N)C1=C=O,34.8

isomer,energy
CC[C@H](CO)[Si@@H]1CO1,0.0
CCC(CO)[SiH2]C=O,10.2
CC/C(CO)=[SiH]/OC,11.6
CC/C(CO)=[SiH]\CO,34.4